Reactions found by calculation (gas phase, no zero-point energy; reactants and products apart; closed-shell steps only; from a machine-learned potential)

CC1=C[N:1]2[C@@H](C)[C@@:2]12C → CC1=[C:2](C)C(C)[N:1]=C1 (ring opening): broken N1–C2; activation energy 26.1 ± 2.1 kcal/mol; reaction energy -54.1 ± 0.6 kcal/mol

C[C@]12[C:1](C)=C[N:2]1[C@H:3]2[CH3:4] → C[C@]1([CH:3]=[CH2:4])[C@H:1](C)C=[N:2]1 (rearrangement): broken N2–C3, C4–H5; formed C1–H5; activation energy 40.4 ± 0.6 kcal/mol; reaction energy -20.8 ± 0.6 kcal/mol

CC1=[CH:1]N2[C@@H:2]([CH3:3])[C@@:4]12C → CC1=[C:4](C)N([CH:2]=[CH2:3])[CH2:1]1 (rearrangement): broken C2–C4, C3–H5; formed C1–H5; activation energy 50.3 ± 0.6 kcal/mol; reaction energy -15.3 ± 0.6 kcal/mol

CC(C)O[C:1](=C=C[SH:3])[Cl:2] → CC(C)O[C:1]#CC=[S:3].[ClH:2] (loss of hydrogen chloride): broken C1–Cl2, S3–H4; formed Cl2–H4; activation energy 29.6 ± 0.6 kcal/mol; reaction energy 17.3 ± 0.6 kcal/mol

C[CH:2]([CH3:1])[O:3]C(Cl)=[C:4]=CS → C[CH:2]=[CH2:1].S/C=[CH:4]\C(Cl)=[O:3] (loss of propene): broken C1–H5, C2–O3; formed C4–H5; activation energy 36.7 ± 0.6 kcal/mol; reaction energy -19.6 ± 0.6 kcal/mol

CC(C)OC(Cl)=[C:1]=C[SH:2] → CC(C)O/C(Cl)=[CH:1]/C=[S:2] ([1,3] hydrogen shift): broken S2–H3; formed C1–H3; activation energy 40.0 ± 0.6 kcal/mol; reaction energy -23.7 ± 0.6 kcal/mol

CC(C)[O:1][C:2](Cl)=C=C[SH:3] → CC(C)[OH:1].Cl[C:2]#CC=[S:3] (fragmentation): broken O1–C2, S3–H4; formed O1–H4; activation energy 44.5 ± 0.6 kcal/mol; reaction energy 22.2 ± 0.6 kcal/mol

C1C[O:3][NH:2]OS1.CSC1=[CH:1]OC1 → C/[S+]=C1\CO[CH:1]1[O:3]CCSO[NH-:2] (two become one): broken N2–O3; formed C1–O3; activation energy 46.6 ± 2.2 kcal/mol; reaction energy 10.5 ± 2.2 kcal/mol